Calculated reactions, lowest barriers found (gas phase, no zero-point energy; relative to separate molecules; products in contact; from a machine-learned potential, ±0.5 kcal/mol)

Reactions of N=CCN=N.OCCCF
- N=NCC(N)OCCCF: barrier 42 kcal/mol, reaction energy -17 kcal/mol  (addition)


Reactions of COC(=O)CC(O)=[OH+]
- COC(=O)CC(=O)[OH2+]: barrier 52 kcal/mol, reaction energy 21 kcal/mol  ([1,3] hydrogen shift)
- C/[O+]=C(\O)C=C(O)O: barrier 53 kcal/mol, reaction energy 2 kcal/mol  ([1,3] hydrogen shift)
- COC(=O)CC#[O+].O: barrier 58 kcal/mol, reaction energy 19 kcal/mol  (loss of water)